Computed barriers and reaction energies (gas phase, no zero-point energy; reactants and products apart; from a machine-learned potential, ±3 kJ/mol)

reactant: CN(C)/[CH:2]=[CH:1]/CF.[FH:3]
product: CN(C)[CH:2]([CH2:1]CF)[F:3]
bonds: broken F3-H4; formed C1-H4, C2-F3
barrier: 101 kJ/mol
reaction energy: -64 kJ/mol

reactant: CN(C)/[CH:2]=[CH:1]/CF.[FH:3]
product: CN(C)[CH2:2][CH:1](CF)[F:3]
bonds: broken F3-H4; formed C1-F3, C2-H4
barrier: 238 kJ/mol
reaction energy: -27 kJ/mol

reactant: CN(C)/C=[CH:1]/CF.[FH:2]
product: CN(C)/C=[C:1](/CF)[F:2].[H:3][H:4]
bonds: broken C1-H3, F2-H4; formed C1-F2, H3-H4
barrier: 441 kJ/mol
reaction energy: 113 kJ/mol


reactant: CN(C)/[CH:2]=[CH:1]\CN.[FH:3]
product: CN(C)[CH:2]([CH2:1]CN)[F:3]
bonds: broken F3-H4; formed C1-H4, C2-F3
barrier: 92 kJ/mol
reaction energy: -86 kJ/mol

reactant: C[N:1](/C=C\CN)[CH3:2].[FH:3]
product: C[NH:1]/C=C\CN.[CH3:2][F:3]
bonds: broken N1-C2, F3-H4; formed N1-H4, C2-F3
barrier: 285 kJ/mol
reaction energy: 13 kJ/mol


reactant: COC/[CH:1]=[CH:2]/N(C)C.[FH:3]
product: COC[CH2:1][CH:2](N(C)C)[F:3]
bonds: broken F3-H4; formed C1-H4, C2-F3
barrier: 95 kJ/mol
reaction energy: -68 kJ/mol

reactant: COC/[CH:1]=[CH:2]/N(C)C.[FH:3]
product: COC[CH:1]([CH2:2]N(C)C)[F:3]
bonds: broken F3-H4; formed C1-F3, C2-H4
barrier: 228 kJ/mol
reaction energy: -32 kJ/mol


reactant: CN(C)/[CH:2]=[CH:1]/C(=O)O.[FH:3]
product: CN(C)[CH:2]([CH2:1]C(=O)O)[F:3]
bonds: broken F3-H4; formed C1-H4, C2-F3
barrier: 115 kJ/mol
reaction energy: -36 kJ/mol

reactant: CN(C)/C=C/[C:1](O)=[O:2].[FH:3]
product: CN(C)/C=C/[C:1](O)([OH:2])[F:3]
bonds: broken F3-H4; formed C1-F3, O2-H4
barrier: 134 kJ/mol
reaction energy: 35 kJ/mol

reactant: CN(C)/C=C/[C:1](=O)[OH:2].[FH:3]
product: CN(C)/C=C/[C:1](=O)[F:3].[OH2:2]
bonds: broken C1-O2, F3-H4; formed C1-F3, O2-H4
barrier: 165 kJ/mol
reaction energy: 19 kJ/mol

reactant: CN(C)/[CH:1]=C/C(O)=[O:2].[FH:3]
product: CN(C)[CH:1](C=C(O)[OH:2])[F:3]
bonds: broken F3-H4; formed C1-F3, O2-H4
barrier: 189 kJ/mol
reaction energy: 52 kJ/mol

reactant: CN(C)/[CH:2]=[CH:1]/C(=O)O.[FH:3]
product: CN(C)[CH2:2][CH:1](C(=O)O)[F:3]
bonds: broken F3-H4; formed C1-F3, C2-H4
barrier: 280 kJ/mol
reaction energy: 10 kJ/mol